Dissociation, calculated (electronic energies, gas phase; products in contact; closed-shell steps only; machine-learned potential)

(reaction energy, barrier; kJ/mol)
CC(N)(O)Br | CC(=[NH2+])O.[Br-] | 4 ± 2 | 50 ± 2
CSCC/C(C)=C(/C)NCCl | C=[NH+]/C(C)=C(/C)CCSC.[Cl-] | 36 ± 3 | 99 ± 3
NN(Br)C1=CN=C=C1 | N/N=C1\C=C=[N+]=C1.[Br-] | -46 ± 9 | 38 ± 9
NC(O)(Br)C[SiH3] | [Br-].[NH2+]=C(O)C[SiH3] | -1 ± 2 | 53 ± 2
C=CN=C=NC(Br)SC | C/[S+]=C\Br.C=CN=C=[N-] | 225 ± 9 | 232 ± 9
C=C(C)C(N)(O)Br | C=C(C)C(=[NH2+])O.[Br-] | 5 ± 2 | 43 ± 2
CCC1(Cl)NCCCO1 | CCC1=[NH+]CCCO1.[Cl-] | -7 ± 3 | 35 ± 3